Calculated relative energies of isomers, kJ/mol (gas phase, electronic energies; best shapes found; ±3 kJ/mol)

C/C=C(OC)\C(S)=N\C < C/C=C/C(=S)N(C)OC < CC=C=C(S)N(C)OC < CCC1=C(N(C)OC)S1 < CC=C=C([S-])[NH+](C)OC
0, 99, 223, 274, 288